Calculated reactions, lowest barriers found (gas phase, electronic energies; products apart; ±0.7 kcal/mol)

# N#CCC(O)(O)CC(=O)O

| product | reaction energy (kcal/mol) | barrier (kcal/mol) |
|---|---|---|
| C=C(O)O.N#CCC(=O)O | +31.2 | 42.5 |
| N#CCC(=O)CC(=O)O.O | +13.4 | 46.6 |
| C=C=N.O=C(O)CC(=O)O | +29.6 | 52.0 |
| N#CC/C(O)=C/C(=O)O.O | +11.9 | 70.0 |
| N#CCC(O)(O)C=C(O)O | +24.8 | 75.7 |
| CC(=O)O.N#CCC(=O)O | +4.3 | 80.1 |
| N#CCC(O)(O)C=C=O.O | +40.9 | 80.6 |